Isomers, calculated energies in kcal/mol (electronic energies, gas phase; best shapes found; ±0.6 kcal/mol)

| isomer | energy |
|---|---|
| CC(=S)C1(Br)CCOCO1 | 0.0 |
| CC(=S)[C@]1(Br)OCO[C@@H]1C | 3.7 |
| C=C[C@]1(Br)OCOS[C@@H]1C | 15.9 |
| C=CC(Br)(OCO)C(C)=S | 16.9 |

| isomer | energy |
|---|---|
| CC1(C#N)COC[SiH2]SCS1 | 0.0 |
| C[C@]1(S)/C=N/[C@H]2S[Si@H]2COC1 | 22.4 |
| CC(S)(C#N)COC[SiH2]C=S | 34.2 |
| CC1(COC[SiH2]C=S)SC1=N | 48.0 |

| isomer | energy |
|---|---|
| C/C=C1\N=C(C=O)S1 | 0.0 |
| CC=C=NC(=S)C=O | 9.8 |
| C=CC1=NC1(S)C=O | 17.8 |

| isomer | energy |
|---|---|
| C=NC(O)(F)C(=O)C#N | 0.0 |
| C=NC1(F)OC(=N)C1=O | 13.1 |
| C=N[C@]1(F)O[C@]1(O)C#N | 19.6 |
| O=C=C=NC/N=C(/O)F | 32.5 |

| isomer | energy |
|---|---|
| CC(F)OC(=O)SCC(=O)Cl | 0.0 |
| C[C@H](F)O[C@@]1(Cl)OC(O)=CS1 | 32.4 |
| C[C@H](F)O[C@](O)(Cl)SC=C=O | 33.8 |

| isomer | energy |
|---|---|
| CN(S)CC(O)SN(S)C=O | 0.0 |
| CN(CC(O)SNS)SC=O | 5.1 |
| CN(CC(O)[SH+]N[S-])SC=O | 39.9 |

| isomer | energy |
|---|---|
| CC1=[N+](N)C([O-])NC=C1 | 0.0 |
| CC(=C=CN)N(N)C=O | 12.3 |
| CC(=C=CNC=O)NN | 13.5 |
| CC1=C=CNC(O)N1N | 38.5 |

| isomer | energy |
|---|---|
| CC1=NC(C#N)CC1 | 0.0 |
| CC1=N[C@H](C#N)[C@@H]1C | 22.0 |
| C=C/C(C)=N\CC#N | 22.9 |
| C/C=C(C)\N=C\C#N | 23.6 |
| [C-]#[N+][C@H](C)[C@@]1(C)C=N1 | 59.9 |
| C/C=C1/CN1C=C=N | 76.6 |

| isomer | energy |
|---|---|
| COC[S+]1CC1OC(F)(F)F | 0.0 |
| C[O+]1CSC(OC(F)(F)F)C1 | 0.3 |
| C=[O+]CSC(C)OC(F)(F)F | 1.0 |

| isomer | energy |
|---|---|
| CC1=CCCC1C(O)=C=O | 0.0 |
| CC1=CCCC1OC#CO | 39.6 |
| C/C(=C\OC#CO)C1CC1 | 66.9 |